Easiest calculated reactions found for FC1CS1, by partner (gas phase, electronic energies; reactants and products apart; ±0.02 eV)

barrier and reaction energy in eV
phosphaethene → C1PS1.C=CF   1.05   -0.82
dimethylborane → CB(C)C1(F)CS1.[H][H]   1.18   -0.21
hydrogen bromide → FC(Br)CS   1.53   -0.85
hydroxyborane → FC1C[OH+][BH2-]S1   1.67   -0.20
cyclopentadiene → F[C@@H]1C[C@@H]2C=C[C@@H](C2)S1   1.88   -1.57
1-methoxybutadiene → C/C=C\[C@@H](OC)[C@]1(F)CS1   2.20   -0.89